Calculated start, saddle point and product (gas phase, no zero-point energy; from a machine-learned potential, ±0.6 kcal/mol)

CCNO[C@@H](O)[C@@H](C)F → CC(F)C=O.CCNO

Reactant (Å):
C 2.15 -0.44 2.71
C 0.96 0.10 1.93
N 0.83 -0.64 0.68
O -0.39 -0.23 0.06
C -0.05 0.41 -1.14
O 0.52 -0.46 -2.06
C -1.32 0.96 -1.76
C -2.44 -0.04 -1.86
F -1.73 2.04 -0.99
H 2.02 -1.50 2.94
H 3.06 -0.32 2.14
H 2.25 0.10 3.65
H 0.04 0.02 2.52
H 1.10 1.15 1.68
H 0.66 -1.62 0.90
H 0.64 1.23 -0.91
H 1.32 -0.80 -1.64
H -1.06 1.36 -2.75
H -2.11 -0.90 -2.43
H -2.73 -0.37 -0.86
H -3.29 0.41 -2.35

Transition state (Å), 48.3 kcal/mol above it:
C 1.61 -0.04 2.95
C 0.57 -0.05 1.85
N 1.14 -0.73 0.69
O 0.07 -0.85 -0.29
C 0.33 0.13 -1.62
O 0.48 -0.88 -2.43
C -0.89 1.01 -1.79
C -2.20 0.27 -1.82
F -0.88 1.94 -0.76
H 1.89 -1.05 3.24
H 2.51 0.48 2.62
H 1.22 0.47 3.83
H -0.35 -0.54 2.18
H 0.31 0.96 1.54
H 1.30 -1.70 0.94
H 1.21 0.68 -1.27
H 0.37 -1.45 -1.23
H -0.73 1.56 -2.72
H -2.16 -0.50 -2.58
H -2.38 -0.20 -0.85
H -3.01 0.96 -2.04

Product (Å), at +10.5 kcal/mol:
C 0.34 0.34 2.57
C -0.49 -0.59 1.71
N 0.35 -1.12 0.64
O -0.39 -2.16 -0.00
C 1.19 -0.05 -1.66
O 0.88 -1.03 -2.31
C 0.34 1.20 -1.63
C -1.14 0.93 -1.70
F 0.66 1.91 -0.48
H 1.18 -0.19 3.03
H 0.73 1.16 1.98
H -0.27 0.75 3.37
H -0.91 -1.41 2.31
H -1.32 -0.06 1.26
H 1.13 -1.61 1.08
H 2.15 0.02 -1.13
H -0.18 -2.03 -0.94
H 0.66 1.82 -2.48
H -1.36 0.43 -2.64
H -1.45 0.29 -0.88
H -1.69 1.87 -1.66

Changing bonds at start, saddle and product (Å; atoms numbered as listed): O4–C5 1.41, 1.67, 3.11; O6–H17 0.96, 1.34, 2.00; O4–H17 2.48, 1.16, 0.97


C=N[C@]1(Br)C=NO[C@@H]1N → C/N=C(Br)/C=N\OC=N

Reactant (Å):
C 0.97 -0.51 -1.98
N 0.43 0.22 -1.10
C -0.44 -0.29 -0.09
Br -0.61 -2.27 -0.01
C -1.81 0.30 -0.25
N -2.09 1.17 0.65
O -1.04 1.30 1.54
C -0.06 0.25 1.31
N 1.24 0.79 1.50
H 1.60 -0.02 -2.72
H 0.83 -1.58 -2.03
H -2.49 0.09 -1.05
H -0.23 -0.53 2.06
H 1.90 0.09 1.78
H 1.56 1.28 0.68

Transition state (Å), 50.9 kcal/mol above it:
C 1.45 -0.41 -1.21
N 0.18 0.05 -1.24
C -0.74 -0.46 -0.49
Br -0.82 -2.37 -0.08
C -2.02 0.25 -0.27
N -2.11 1.20 0.59
O -0.88 1.46 1.26
C -0.05 0.36 1.31
N 1.26 0.53 1.23
H 2.15 0.13 -1.84
H 1.62 -1.47 -1.08
H -2.92 0.02 -0.81
H -0.44 -0.50 1.84
H 1.64 -0.00 0.12
H 1.45 1.50 0.97

Product (Å), at +13.0 kcal/mol:
C 1.49 -0.63 -1.57
N 0.28 0.04 -1.15
C -0.70 -0.56 -0.65
Br -0.84 -2.48 -0.35
C -1.94 0.11 -0.19
N -2.05 1.11 0.60
O -0.82 1.64 1.06
C -0.08 0.79 1.83
N 1.07 1.06 2.26
H 1.85 -0.15 -2.47
H 1.35 -1.69 -1.74
H -2.88 -0.31 -0.52
H -0.58 -0.14 2.07
H 2.23 -0.48 -0.79
H 1.37 1.98 1.92

Changing bonds at start, saddle and product (Å; atoms numbered as listed): C3–C8 1.56, 2.09, 2.89; N9–H14 1.01, 1.29, 3.61; C1–H14 3.92, 1.40, 1.09